Lowest calculated barriers found (gas phase, electronic energies; products apart; from a machine-learned potential, ±0.6 kcal/mol)

C=COC1=NN=CC1
  C=COC1=CCN=N1   activation energy 38.9 kcal/mol   reaction energy 10.3 kcal/mol
  C=COC1C=CN=N1   activation energy 40.0 kcal/mol   reaction energy 16.0 kcal/mol
  C#C.O=C1CC=NN1   activation energy 51.3 kcal/mol   reaction energy 14.9 kcal/mol
  C1[C@H]2C[C@@]3(N=N2)O[C@@H]13   activation energy 70.0 kcal/mol   reaction energy 55.0 kcal/mol
  C=COC1=NN[C]C1   activation energy 77.5 kcal/mol   reaction energy 29.2 kcal/mol